Calculated barriers (gas phase, electronic energies; relative to separate molecules; ±0.6 kcal/mol)

**C#CCF.C=CC(=C)C**
  CC1=CCC(CF)=CC1   activation energy 22.6 kcal/mol
  C=CC(=C)CC(=C)CF   activation energy 33.3 kcal/mol
  C=C(C)C(C)C=C=CF   activation energy 33.6 kcal/mol
  C=CC(C)(C)C=C=CF   activation energy 38.9 kcal/mol
  C=C=C(C)C/C=C/CF   activation energy 39.0 kcal/mol
  C=C=C(C)CC(=C)CF   activation energy 41.1 kcal/mol